Computed reactions and their energies (electronic energies, gas phase; reactants and products apart; closed-shell steps only)

Reactant: C=C(O)CCC(C)(O)CC
Product: CC[C@]1(C)CC[C@@](C)(O)O1
Reaction energy: -0.81 ± 0.02 eV

Reactant: C=C(O)CCC(C)(O)CC
Product: C=C(O)CCC(=C)CC.O
Reaction energy: 0.70 ± 0.02 eV

Reactant: C=C(O)CCC(C)(O)CC
Product: C#CCCC(C)(O)CC.O
Reaction energy: 1.27 ± 0.02 eV

Reactant: C=C(O)CCC(C)(O)CC
Product: C=C(O)CC.CCC(C)=O
Reaction energy: 0.37 ± 0.02 eV

Reactant: C=C(O)CCC(C)(O)CC
Product: C.C=C(O)CCC(=O)CC
Reaction energy: 0.26 ± 0.02 eV

Reactant: C=C(O)CCC(C)(O)CC
Product: C=C(O)CCC(C)=O.CC
Reaction energy: 0.28 ± 0.02 eV

Reactant: C=C(O)CCC(C)(O)CC
Product: C=C=CCC(C)(O)CC.O
Reaction energy: 1.25 ± 0.02 eV

Reactant: C=C(O)CCC(C)(O)CC
Product: C[C@H]1[C@](C)(O)CC[C@]1(C)O
Reaction energy: -0.71 ± 0.02 eV

---

Reactant: C=C1OC2[OH+][BH-]2C1(N)CC
Product: CCC(N)([BH-]1C=[O+]1)C(C)=O
Reaction energy: 0.04 ± 0.03 eV

Reactant: C=C1OC2[OH+][BH-]2C1(N)CC
Product: CCC(N)(BC=O)C(C)=O
Reaction energy: 0.05 ± 0.03 eV

---

Reactant: S=CCC1CCCSN1
Product: C1=NSCCC1.C=CS
Reaction energy: 0.84 ± 0.03 eV

Reactant: S=CCC1CCCSN1
Product: SCCC1=CCCSN1
Reaction energy: -0.14 ± 0.03 eV

Reactant: S=CCC1CCCSN1
Product: S/C=C/C1CCCSN1
Reaction energy: 0.05 ± 0.03 eV

Reactant: S=CCC1CCCSN1
Product: C=CCC(CC=S)[NH2+][S-]
Reaction energy: 1.30 ± 0.03 eV

Reactant: S=CCC1CCCSN1
Product: CCCS/N=C\CC=S
Reaction energy: 0.56 ± 0.03 eV

---

Reactant: COC(C)(N)OC(C)C
Product: CC(C)O.COC(C)=N
Reaction energy: 0.32 ± 0.03 eV

Reactant: COC(C)(N)OC(C)C
Product: CC(=N)OC(C)C.CO
Reaction energy: 0.35 ± 0.03 eV

Reactant: COC(C)(N)OC(C)C
Product: C=C(N)OC.CC(C)O
Reaction energy: 0.86 ± 0.03 eV

Reactant: COC(C)(N)OC(C)C
Product: C=CC.COC(C)(N)O
Reaction energy: 0.71 ± 0.03 eV

Reactant: COC(C)(N)OC(C)C
Product: CC(C)N.COC(C)=O
Reaction energy: -0.25 ± 0.03 eV

Reactant: COC(C)(N)OC(C)C
Product: CC(N)=O.COC(C)C
Reaction energy: -0.15 ± 0.03 eV

Reactant: COC(C)(N)OC(C)C
Product: C=C(OC)OC(C)C.N
Reaction energy: 0.89 ± 0.03 eV

---

Reactant: CC1=C(C)C(N)=NOCO1
Product: CC1=C(C)C(=N)NOCO1
Reaction energy: 0.34 ± 0.03 eV

Reactant: CC1=C(C)C(N)=NOCO1
Product: CC1=C(N)N2O[C@H]2O[C@@H]1C
Reaction energy: 0.49 ± 0.03 eV

Reactant: CC1=C(C)C(N)=NOCO1
Product: C/C(=C(\N)N=O)C1(C)CO1
Reaction energy: 1.29 ± 0.03 eV

---

Reactant: O=CC1CCSC1=O
Product: O=C=C(C=O)CCS
Reaction energy: 0.96 ± 0.02 eV

Reactant: O=CC1CCSC1=O
Product: O=C1SCC/C1=C/O
Reaction energy: -0.08 ± 0.02 eV

Reactant: O=CC1CCSC1=O
Product: O=CC1=C(O)SCC1
Reaction energy: 0.54 ± 0.02 eV

Reactant: O=CC1CCSC1=O
Product: O=CC(C=O)CC=S
Reaction energy: 1.35 ± 0.02 eV

Reactant: O=CC1CCSC1=O
Product: C=CC(C=O)C(=O)S
Reaction energy: 1.07 ± 0.02 eV

---

Reactant: C=C=C1CCN=CO1
Product: C=C=C=C.C=NC=O
Reaction energy: 1.73 ± 0.03 eV

Reactant: C=C=C1CCN=CO1
Product: C=C1C=NCCC1=O
Reaction energy: -1.32 ± 0.02 eV

Reactant: C=C=C1CCN=CO1
Product: [C-]#[N+]CCC(O)=C=C
Reaction energy: 0.68 ± 0.02 eV

Reactant: C=C=C1CCN=CO1
Product: C=NC1OC(=C)C1=C
Reaction energy: 0.49 ± 0.02 eV

Reactant: C=C=C1CCN=CO1
Product: C=C=C=CCNC=O
Reaction energy: 0.18 ± 0.03 eV

---

Reactant: C#CCNOC.O=C=C(S)C=O
Product: CONC/C=C/C(=O)C(=S)C=O
Reaction energy: -1.57 ± 0.04 eV

---

Reactant: CC[C@]1(N=C=O)CC[C@H]1NO
Product: CC/C(CC/C=N\O)=N/C=O
Reaction energy: 0.01 ± 0.03 eV

Reactant: CC[C@]1(N=C=O)CC[C@H]1NO
Product: CC/C(CCC=N)=N\C(=O)O
Reaction energy: -1.92 ± 0.03 eV

Reactant: CC[C@]1(N=C=O)CC[C@H]1NO
Product: C/C=C1\CCC1NO.N#CO
Reaction energy: 2.04 ± 0.03 eV

Reactant: CC[C@]1(N=C=O)CC[C@H]1NO
Product: CCC1(N=C=O)CCC1=N.O
Reaction energy: -1.08 ± 0.03 eV

Reactant: CC[C@]1(N=C=O)CC[C@H]1NO
Product: CC[C@]12CC[C@H]1N(O)C(=O)N2
Reaction energy: -0.60 ± 0.03 eV

Reactant: CC[C@]1(N=C=O)CC[C@H]1NO
Product: CCC(C=N)(CCO)N=C=O
Reaction energy: -1.50 ± 0.03 eV

Reactant: CC[C@]1(N=C=O)CC[C@H]1NO
Product: CCC(/C=N/O)(CC)N=C=O
Reaction energy: -0.62 ± 0.03 eV

---

Reactant: CCN(C#N)C(CN)CO
Product: CCN=C=N.NC/C=C\O
Reaction energy: 0.73 ± 0.03 eV

Reactant: CCN(C#N)C(CN)CO
Product: CCN1C(=N)OCC1CN
Reaction energy: -0.72 ± 0.03 eV

Reactant: CCN(C#N)C(CN)CO
Product: C=C(CO)N(C#N)CC.N
Reaction energy: 0.49 ± 0.03 eV

Reactant: CCN(C#N)C(CN)CO
Product: CCN1[C]NOCC1CN
Reaction energy: 2.20 ± 0.03 eV

Reactant: CCN(C#N)C(CN)CO
Product: CCNC#N.N/C=C/CO
Reaction energy: 0.69 ± 0.03 eV

Reactant: CCN(C#N)C(CN)CO
Product: C=C(CN)N(C#N)CC.O
Reaction energy: 0.34 ± 0.03 eV

Reactant: CCN(C#N)C(CN)CO
Product: NCC(CO)N1[C]NCC1
Reaction energy: 0.64 ± 0.03 eV

Reactant: CCN(C#N)C(CN)CO
Product: C=O.CCN(C#N)CCN
Reaction energy: 0.87 ± 0.03 eV

---

Reactant: BN/C(N)=C(/CC)ON
Product: [BH2-]=N/C([NH3+])=C(/CC)ON
Reaction energy: 1.98 ± 0.03 eV

Reactant: BN/C(N)=C(/CC)ON
Product: BNC(=N)C(=C)ON.C
Reaction energy: 0.54 ± 0.03 eV

Reactant: BN/C(N)=C(/CC)ON
Product: BN[C@H](N)[C@@]1(CC)NO1
Reaction energy: 0.05 ± 0.03 eV

---

Reactant: C[Si]1(N)COC=C1O
Product: C[Si](=N)CO/C=C/O
Reaction energy: 1.97 ± 0.02 eV

Reactant: C[Si]1(N)COC=C1O
Product: C[Si]1(N)COCC1=O
Reaction energy: -0.03 ± 0.02 eV

Reactant: C[Si]1(N)COC=C1O
Product: C[Si-]([NH3+])COC=C=O
Reaction energy: 2.95 ± 0.02 eV

Reactant: C[Si]1(N)COC=C1O
Product: CC/[Si](N)=C(/O)C=O
Reaction energy: 0.60 ± 0.02 eV

Reactant: C[Si]1(N)COC=C1O
Product: CO/C=C(/O)[Si](C)=N
Reaction energy: 1.57 ± 0.02 eV

Reactant: C[Si]1(N)COC=C1O
Product: C=[Si](N)/C(O)=C\OC
Reaction energy: 1.96 ± 0.02 eV